Calculated reactions (electronic energies, gas phase; from a machine-learned potential, ±0.8 kcal/mol)

C=C(S)[C:1]1(C#N)C(Cl)=C[N:2]1C>>C=C(S)/[C:1](C#N)=C(Cl)/C=[N:2]/C
broken C1-N2
Ea = 20.9 kcal/mol, ΔE -21.5 kcal/mol

N#C[C:2]1(C(S)=[CH2:1])C(Cl)=C[N:3]1[CH3:4]>>N#C[C:2](=C(/S)[CH3:1])/C(Cl)=C\[N:3]=[CH2:4]
broken C2-N3, C4-H5; formed C1-H5
Ea = 39.1 kcal/mol, ΔE -25.8 kcal/mol

CN1C=C(Cl)C1(C#N)C(=[CH2:1])[SH:2]>>CN1C=C(Cl)C1(C#N)C([CH3:1])=[S:2]
broken S2-H3; formed C1-H3
Ea = 56.8 kcal/mol, ΔE -3.4 kcal/mol

C=C(C1(C#[N:2])C(Cl)=CN1C)[SH:1]>>C=C1C2([C][NH:2][S:1]1)C(Cl)=CN2C
broken S1-H3; formed S1-N2, N2-H3
Ea = 58.7 kcal/mol, ΔE 37.6 kcal/mol

* * *

N/[C:1](F)=C1\O[CH:4]=C[O:3][NH:2]1>>N[C@:1]1(F)C(=[NH:2])O[C@H:4]1C=[O:3]
broken N2-O3; formed C1-C4
Ea = 16.4 kcal/mol, ΔE -49.1 kcal/mol